Calculated reaction path (electronic energies, gas phase; ±0.7 kcal/mol)

C=CC(N)(CN)C(=O)OC → C/C=C(\N)C(=O)OC.C=N

22
reactant, positions in Å
C -1.21 -1.72 -1.87
C -1.27 -0.79 -0.92
C -0.11 -0.33 -0.09
N 1.13 -0.95 -0.54
C -0.44 -0.60 1.41
N -0.54 -1.99 1.78
C -0.01 1.19 -0.20
O -0.96 1.92 -0.31
O 1.25 1.62 -0.04
C 1.38 3.05 -0.07
H -0.27 -2.17 -2.16
H -2.10 -2.02 -2.40
H -2.22 -0.33 -0.67
H 1.11 -1.93 -0.32
H 1.92 -0.54 -0.05
H -1.38 -0.10 1.65
H 0.35 -0.14 2.02
H 0.35 -2.46 1.73
H -1.18 -2.49 1.16
H 1.03 3.44 -1.02
H 2.44 3.25 0.05
H 0.81 3.50 0.73

22
transition state, 42.8 kcal/mol above the reactant
C -1.26 -2.14 -1.14
C -1.13 -0.74 -1.04
C 0.05 -0.14 -0.63
N 1.29 -0.79 -0.77
C -0.59 -0.74 1.51
N -0.73 -2.05 1.45
C 0.06 1.31 -0.38
O -0.92 2.02 -0.35
O 1.30 1.76 -0.12
C 1.37 3.16 0.17
H -0.41 -2.72 -1.48
H -2.22 -2.53 -1.45
H -2.00 -0.11 -1.01
H 1.24 -1.78 -0.60
H 2.03 -0.35 -0.25
H -1.49 -0.13 1.53
H 0.33 -0.28 1.85
H 0.16 -2.53 1.55
H -1.17 -2.33 0.30
H 1.00 3.74 -0.67
H 2.42 3.37 0.35
H 0.77 3.39 1.05

22
product, 9.1 kcal/mol relative to the reactant
C -1.61 -1.87 -1.07
C -1.28 -0.41 -0.98
C -0.03 0.04 -0.79
N 1.08 -0.79 -0.64
C -0.71 -1.52 2.48
N 0.19 -2.32 2.07
C 0.20 1.51 -0.81
O -0.64 2.35 -1.05
O 1.47 1.82 -0.51
C 1.75 3.23 -0.53
H -1.14 -2.30 -1.95
H -2.68 -2.04 -1.14
H -2.05 0.33 -1.13
H 0.89 -1.63 -0.11
H 1.89 -0.31 -0.28
H -1.40 -1.09 1.75
H -0.84 -1.23 3.52
H 0.76 -2.64 2.85
H -1.23 -2.43 -0.21
H 1.44 3.66 -1.47
H 2.82 3.32 -0.40
H 1.22 3.72 0.29

Changing bonds at start, saddle and product (Å; atoms numbered as listed): C3–C5 1.56, 2.32, 3.68; N6–H19 1.01, 1.26, 2.69; C1–H19 3.13, 1.45, 1.09